Calculated reactions, lowest barriers found (gas phase, electronic energies; products apart; closed-shell steps only; ±2 kJ/mol)

Reactant: CC(N)CCCNO
Product: CC(N)CCC=N.O
Barrier: 256 kJ/mol
Reaction energy: -112 kJ/mol

Reactant: CC(N)CCCNO
Product: C=CCCCNO.N
Barrier: 304 kJ/mol
Reaction energy: 72 kJ/mol

Reactant: CC(N)CCCNO
Product: C/C=C/CCNO.N
Barrier: 311 kJ/mol
Reaction energy: 61 kJ/mol

Reactant: CC(N)CCCNO
Product: CC=N.CCCNO
Barrier: 429 kJ/mol
Reaction energy: 73 kJ/mol